Calculated relative energies of isomers, kJ/mol (electronic energies, gas phase; best shapes found; from a machine-learned potential, ±1.9 kJ/mol)

C=CC(=S)NC  0
CNC(C)=C=S  97
CC1C(=S)N1C  114
C=C=C(S)NC  143
CNC1=C(C)S1  178